Calculated reaction energies (electronic energies, gas phase; relative to the pair in contact; products in contact; ±0.7 kcal/mol)

**ClC/C=C/c1ccco1.[CH2-]C#N**

| product | reaction energy (kcal/mol) |
|---|---|
| N#CCC([CH-]c1ccco1)CCl | -10 |
| N#CCC/C=C/c1ccco1.[Cl-] | -55 |
| C=CC(CC#N)c1ccco1.[Cl-] | -45 |
| CC#N.Cl/C=C/[CH-]c1ccco1 | -7 |

---

**C[S-].NC(=O)/C=C/CCl**

| product | reaction energy (kcal/mol) |
|---|---|
| CSC/C=C/C(N)=O.[Cl-] | -30 |
| C=CC(SC)C(N)=O.[Cl-] | -17 |
| CS.N/C([O-])=C\C=C/Cl | 15 |

---

**CC#[O+].C[Si](C)(C)/C=C/CCl**

| product | reaction energy (kcal/mol) |
|---|---|
| CC(=O)Cl.[CH2+]/C=C/[Si](C)(C)C | 5 |
| C=C=[O+]C(CCCl)[Si](C)(C)C | 20 |

---

**CS(=O)/C=C/CCl.C[O-]**

| product | reaction energy (kcal/mol) |
|---|---|
| C=S([O-])/C=C/CCl.CO | 0 |
| CO.CS([O-])=C=CCCl | 1 |
| COC/C=C/S(C)=O.[Cl-] | -40 |